Computed reactions and their energies (gas phase, no zero-point energy; products apart, ions in contact; closed-shell steps only; machine-learned potential, ±0.7 kcal/mol)

Start: CC[C@](CO)(N=O)[C@H](C)O
  C=O.CC/C(=N/O)C(C)O   reaction energy 5 kcal/mol
  CC/C(CO)=N/O.CC=O   reaction energy -1 kcal/mol
  C=C.CC(O)/C(CO)=N/O   reaction energy 12 kcal/mol
  C=CC(CC)(CO)N=O.O   reaction energy 18 kcal/mol

Start: C=C(C)[C@H]1CO[C@@H]1O
  C=C(C)C(C=O)CO   reaction energy -11 kcal/mol
  C=CC(=C)C.O=CO   reaction energy -11 kcal/mol
  C=C(C)/C=C/O.C=O   reaction energy 13 kcal/mol
  CC(C)=CCOC=O   reaction energy -23 kcal/mol
  C=C(C)/C(=C\O)CO   reaction energy -7 kcal/mol

Start: C[C@H](Br)C[C@@H](C)[C@H]1CO1
  C[C@@H](CC=O)C[C@H](C)Br   reaction energy -21 kcal/mol
  C/C(=C/CO)CC(C)Br   reaction energy -10 kcal/mol
  CC(=O)[C@H](C)C[C@H](C)Br   reaction energy -28 kcal/mol

Start: C[BH2-]OC(=[OH+])CCOC
  C=CC(=[OH+])O[BH2-]C.CO   reaction energy 17 kcal/mol
  C.C[BH2-]OC(=[OH+])CC=O   reaction energy 3 kcal/mol

Start: C=C(/C=N\O)C(CC)CO
  CCC(CO)/C(C)=C/N=O   reaction energy 9 kcal/mol
  C=O.CC/C=C(C)\C=N/O   reaction energy 17 kcal/mol
  C=C(/C=[NH+]\[O-])C(CC)CO   reaction energy 6 kcal/mol
  C=C1[C@H](CC)CO[C@@H]1NO   reaction energy -3 kcal/mol
  C=C(C#[NH+])C(CC)CO.[OH-]   reaction energy 41 kcal/mol

Start: C[C@H]1CC[C@H]([C@](C)(O)F)C1=O
  CC(=O)[C@H]1CC[C@H](C)C1=O.F   reaction energy 9 kcal/mol
  C=C(O)[C@H]1CC[C@H](C)C1=O.F   reaction energy 22 kcal/mol
  C=C(O)F.CC1CCC=C1O   reaction energy 44 kcal/mol
  C=C(F)[C@H]1CC[C@H](C)C1=O.O   reaction energy 25 kcal/mol
  CC(=C=O)CCCC(C)(O)F   reaction energy 24 kcal/mol
  C=CCC[C@@H](C=O)[C@](C)(O)F   reaction energy 28 kcal/mol
  C.C[C@H]1CC[C@H](C(=O)F)C1=O   reaction energy 6 kcal/mol

Start: O=C1C=CC2C=CN1C2
  O=C=C[C@H]1[C@H]2C=NC[C@@H]12   reaction energy 14 kcal/mol
  C=[N+]1C=CC=CC=C1[O-]   reaction energy 12 kcal/mol

Start: C[C@H]1C=CC[C@]1(C)N=O
  CC1=C[C@H]2C[C@]1(C)NO2   reaction energy -3 kcal/mol
  C[C@H]1[C@H]2C=C[C@]1(C)NO2   reaction energy -1 kcal/mol
  C/C=C\C1CC(C)=NO1   reaction energy -10 kcal/mol
  C.CC1(N=O)C=CC=C1   reaction energy 20 kcal/mol